Loss of ketene, calculated (electronic energies, gas phase; products apart; closed-shell steps only; machine-learned potential)

barrier, reaction energy in kcal/mol
CC(=O)CC(=O)C1CC1 | C=C(O)C1CC1.C=C=O | 54.8 ± 0.4 | 40.2 ± 0.4
CC(C)=CC(O)C=C=O | C=C=O.CC(C)=CC=O | 56.8 ± 0.4 | 8.3 ± 0.4
C#CN(C)C(N)SC(C)=O | C#CN(C)C(N)S.C=C=O | 66.9 ± 0.7 | 34.5 ± 0.7
CC(=O)C1CC1 | C1CC1.C=C=O | 88.9 ± 0.2 | 32.5 ± 0.2
CC(=O)C(Br)C1(C)NN1 | C=C=O.CC1(CBr)NN1 | 92.4 ± 0.6 | 27.6 ± 0.6